Calculated reactions, lowest barriers found (gas phase, electronic energies; reactants and products apart; closed-shell steps only)

Reactions of CN1COC2=CN1CSC2O
- C=S.CN1CO/C(=C\O)C=N1: ΔE -0.75 ± 0.04 eV   barrier 0.50 ± 0.03 eV  (retro-[4+2] cycloaddition)

* * *

Reactions of C=C[SiH](C)S.CNOC1CN1
- CN(CC[Si@H](C)S)O[C@H]1CN1: ΔE -0.97 ± 0.03 eV   barrier 1.76 ± 0.03 eV  (addition)

* * *

Reactions of C/C=N/N(C)/C=N/O
- C/N=C/NO.CC#N: ΔE -0.60 ± 0.02 eV   barrier 1.71 ± 0.03 eV
- C/N=C\NO.CC#N: ΔE -0.31 ± 0.02 eV   barrier 1.89 ± 0.03 eV
- C/C=N/N(C)C#N.O: ΔE -1.17 ± 0.02 eV   barrier 2.53 ± 0.02 eV  (loss of water)

* * *

Reactions of CNC(N)(P)CN
- CN.NCC(N)=P: ΔE 0.40 ± 0.02 eV   barrier 1.96 ± 0.02 eV  (loss of methylamine)
- CN.N=C(P)CN: ΔE 0.67 ± 0.02 eV   barrier 2.29 ± 0.02 eV  (loss of methylamine)
- C/N=C(\P)CN.N: ΔE 0.40 ± 0.02 eV   barrier 2.43 ± 0.02 eV  (loss of ammonia)
- CN.N/C=C(\N)P: ΔE 0.48 ± 0.02 eV   barrier 2.94 ± 0.02 eV  (loss of methylamine)

* * *

Reactions of C[C@]1(N=C=S)C[C@H]1SCF
- CC1=NC(=S)C(SCF)C1: ΔE -0.62 ± 0.03 eV   barrier 2.62 ± 0.03 eV  ([1,3] shift of a group)
- C=C1CC1SCF.N#CS: ΔE 1.82 ± 0.03 eV   barrier 2.67 ± 0.03 eV
- CC(/C=C\SCF)=N/C=S: ΔE 0.38 ± 0.03 eV   barrier 2.68 ± 0.09 eV
- CC1=NC2(CF)S[S+]2[CH-]C1: ΔE 0.64 ± 0.03 eV   barrier 2.89 ± 0.03 eV
- CC(C=S)(CCF)N=C=S: ΔE -0.33 ± 0.03 eV   barrier 3.46 ± 0.03 eV
- C=C1CC1SCF.N=C=S: ΔE 1.46 ± 0.03 eV   barrier 3.48 ± 0.03 eV
- CC1(N=C=S)C=C1.FCS: ΔE 2.01 ± 0.03 eV   barrier 4.05 ± 0.03 eV

* * *

Reactions of [SiH3]N[C@H]1NCC[C@@H]1Br
- NCCC(Br)/C=N/[SiH3]: ΔE 0.49 ± 0.02 eV   barrier 1.84 ± 0.02 eV
- Br.[SiH3]NC1C=CCN1: ΔE 0.93 ± 0.02 eV   barrier 2.42 ± 0.03 eV  (loss of hydrogen bromide)
- BrC1C=NCC1.N[SiH3]: ΔE 0.47 ± 0.02 eV   barrier 2.57 ± 0.02 eV
- Br[C@@H]1[C@@H]2NC[C@H]1[SiH2]N2.[H][H]: ΔE 0.76 ± 0.02 eV   barrier 3.28 ± 0.02 eV  (loss of hydrogen)
- [SiH3]N/C=N\CCCBr: ΔE 0.23 ± 0.02 eV   barrier 3.56 ± 0.02 eV
- [SiH3]/N=C/NCCCBr: ΔE 0.07 ± 0.02 eV   barrier 3.87 ± 0.03 eV

* * *

Reactions of C/N=c1\occ(O)s1.N=C([SiH3])CO
- C/N=C1\O[C@H]([C@](N)([SiH3])CO)C(=O)S1: ΔE -1.75 ± 0.04 eV   barrier 0.21 ± 0.04 eV  (addition)
- C/N=C1\O[C@H]([C@@](N)([SiH3])CO)C(=O)S1: ΔE -1.75 ± 0.04 eV   barrier 0.22 ± 0.04 eV  (addition)
- C/N=C1/N[C@]([SiH3])(CO)[C@H](C(O)=S)O1: ΔE -1.60 ± 0.04 eV   barrier 1.59 ± 0.04 eV
- C/N=c1\occ(O[SiH3])s1.N=CCO: ΔE -1.06 ± 0.04 eV   barrier 2.00 ± 0.04 eV
- C=N[C@]1(N[C@@H]([SiH3])CO)OC=C(O)S1: ΔE -0.24 ± 0.04 eV   barrier 2.02 ± 0.04 eV  (addition)

* * *

Reactions of CN=C=CN=O.CSC(C)(O)Cl
- CC(=O)Cl.CN=C=CN=O.CS: ΔE 0.24 ± 0.04 eV   barrier 1.82 ± 0.04 eV  (loss of methanethiol)

* * *

Reactions of S[C@]12CCO[C@H]1CC2
- S=C1CCCOCC1: ΔE -0.17 ± 0.02 eV   barrier 2.61 ± 0.02 eV
- C=C.SC1=COCC1: ΔE 1.00 ± 0.03 eV   barrier 2.72 ± 0.09 eV  (retro-[2+2] cycloaddition)
- CCC1OCCC1=S: ΔE -0.34 ± 0.02 eV   barrier 2.89 ± 0.03 eV
- OCCC1(S)C=CC1: ΔE 0.72 ± 0.02 eV   barrier 3.26 ± 0.03 eV
- CCOC1CCC1=S: ΔE 0.69 ± 0.02 eV   barrier 3.39 ± 0.02 eV
- C1=C2CCC2OC1.S: ΔE 1.57 ± 0.02 eV   barrier 3.41 ± 0.02 eV  (loss of hydrogen sulfide)
- C1=C2CCOC2C1.S: ΔE 1.76 ± 0.02 eV   barrier 3.43 ± 0.03 eV  (loss of hydrogen sulfide)
- C=C[C@]1(S)CC[C@@H]1O: ΔE 0.48 ± 0.02 eV   barrier 3.67 ± 0.03 eV

* * *

Reactions of CCP1C=C(C)C1
- C=C(C)/C=P/CC: ΔE 0.12 ± 0.02 eV   barrier 1.23 ± 0.02 eV  (ring opening)
- CC.CC1=CP=C1: ΔE 2.14 ± 0.02 eV   barrier 3.51 ± 0.02 eV  (loss of ethane)
- C=C1C=PC1.CC: ΔE 1.05 ± 0.02 eV   barrier 3.56 ± 0.02 eV  (loss of ethane)

* * *

Reactions of CCOC([SiH3])C(N)=C=O
- CCO[C@H]1[SiH2][C@]1(N)C=O: ΔE 0.19 ± 0.03 eV   barrier 1.44 ± 0.03 eV
- CCO[SiH2]CC(N)=C=O: ΔE -1.73 ± 0.03 eV   barrier 1.68 ± 0.03 eV
- CCO.NC(=C=O)C=[SiH2]: ΔE 1.23 ± 0.03 eV   barrier 2.64 ± 0.03 eV  (loss of ethanol)
- CCOC([SiH3])=C=C=O.N: ΔE 0.37 ± 0.03 eV   barrier 2.82 ± 0.03 eV  (loss of ammonia)
- CCOC([SiH3])C=N.[C-]#[O+]: ΔE -0.29 ± 0.03 eV   barrier 3.27 ± 0.03 eV  (loss of carbon monoxide)
- C=O.CC(=O)/C(N)=C\[SiH3]: ΔE -0.38 ± 0.03 eV   barrier 3.52 ± 0.03 eV  (loss of formaldehyde)

* * *

Reactions of CC(C)C(F)(Br)CO
- Br.CC(C)/C(F)=C\O: ΔE 1.01 ± 0.03 eV   barrier 2.07 ± 0.03 eV  (loss of hydrogen bromide)
- Br.CC(C)=C(F)CO: ΔE 0.93 ± 0.03 eV   barrier 2.36 ± 0.02 eV  (loss of hydrogen bromide)
- CC(C)=C(Br)CO.F: ΔE 0.65 ± 0.02 eV   barrier 2.68 ± 0.02 eV  (loss of hydrogen fluoride)
- C[C@H](Br)[C@](C)(F)CO: ΔE -0.05 ± 0.02 eV   barrier 2.80 ± 0.03 eV
- C=O.CC(C)C(F)Br: ΔE 0.96 ± 0.02 eV   barrier 4.35 ± 0.02 eV  (loss of formaldehyde)
- C/C=C(/Br)CO.CF: ΔE 1.36 ± 0.02 eV   barrier 4.92 ± 0.03 eV  (loss of fluoromethane)
- CC(C)CC(O)(F)Br: ΔE -0.30 ± 0.02 eV   barrier 5.09 ± 0.02 eV